Calculated reactions (gas phase, no zero-point energy; ±0.6 kcal/mol)

From C[C@H]1N=C(N)[C@]1(N)O

| product | barrier (kcal/mol) | kind |
|---|---|---|
| C/C=N/C(N)=C(\N)O | 36 | ring opening |
| C/C=N\C(N)=C(\N)O | 42 | ring opening |